Calculated reactions, lowest barriers found (gas phase, electronic energies; reactants and products apart)

# O=CO.c1ccoc1
* O=COC1CC=CO1, barrier 37.7 ± 0.3 kcal/mol, energy change -1.1 ± 0.3 kcal/mol
* O[C@H]1O[C@H]2C=C[C@@H]1O2, barrier 38.0 ± 0.3 kcal/mol, energy change 18.8 ± 0.3 kcal/mol
* O=COC1C=COC1, barrier 38.9 ± 0.3 kcal/mol, energy change 1.9 ± 0.3 kcal/mol
* O=C(O)C1C=CCO1, barrier 49.6 ± 0.3 kcal/mol, energy change -5.6 ± 0.3 kcal/mol
* O[C@H]1O[C@@H]2OC=C[C@@H]21, barrier 61.5 ± 0.3 kcal/mol, energy change 17.4 ± 0.4 kcal/mol

# C=CN(C)C.NC=O
* CC(OC=N)N(C)C, barrier 22.6 ± 0.6 kcal/mol, energy change -5.6 ± 0.6 kcal/mol
* CN(C)C(N)CC=O, barrier 39.7 ± 0.6 kcal/mol, energy change -2.7 ± 0.6 kcal/mol
* CN(C)/C=C/C(N)O, barrier 65.9 ± 0.6 kcal/mol, energy change -0.8 ± 0.6 kcal/mol

# C[C@H]1C[C@@H]1N(N)OON=N
* C[C@H]1C[C@@H]1N(N)OO.N#N, barrier 15.5 ± 0.7 kcal/mol, energy change -64.8 ± 0.7 kcal/mol

# C1=CCC=C1.COC=O
* CO[C@H]1O[C@H]2C=C[C@@H]1C2, barrier 33.7 ± 0.4 kcal/mol, energy change 5.7 ± 0.4 kcal/mol
* COC(=O)C1C=CCC1, barrier 40.1 ± 0.4 kcal/mol, energy change -24.7 ± 0.4 kcal/mol
* O=COCC1C=CCC1, barrier 59.7 ± 0.4 kcal/mol, energy change -20.8 ± 0.4 kcal/mol
* COCOC1C=CC=C1, barrier 63.5 ± 0.4 kcal/mol, energy change 15.8 ± 0.4 kcal/mol
* COC(O)C1=CCC=C1, barrier 77.5 ± 0.4 kcal/mol, energy change -1.6 ± 0.4 kcal/mol